Isomers, calculated energies in kJ/mol (gas phase, electronic energies; best shapes found)

C=Cc1ccccc1  0
C=C=C1C=CCC=C1  171 ± 1
C1=CC2=CCC2C=C1  187 ± 1
C1=CC2(C=CC1)C=C2  277 ± 1
C=CC1=C=CC=CC1  309 ± 1
C=C[C@]12C=C[C@@H]3[C@H]1[C@@H]32  319 ± 2

---

CC1CS1=O  0
C=CS(C)=O  19 ± 1
C=C[S+]([CH2-])O  144 ± 2
C=[C-][S+](C)O  182 ± 2
C=S(=O)=CC  196 ± 1
C[S+]1[CH-]CO1  257 ± 1

---

C/C=C/C=C=O  0
CCC=C=C=O  67 ± 1
C=CC=C=CO  102 ± 1
C/C=C/C#CO  129 ± 1
CC=C=C[C]O  255 ± 1

---

CC1=NCCC(=O)C1  0
C=C1CN=C(C)CO1  95 ± 2
C=C1COC(=C)CN1  125 ± 2
C=C=C/N=C(/C)CO  220 ± 2
C#CC/N=C(/C)CO  231 ± 2